Calculated reactions, lowest barriers found (electronic energies, gas phase; reactants and products apart; closed-shell steps only)

# C#CC/C=C/CC=[N+]=[N-]

| product | reaction energy (kJ/mol) | barrier (kJ/mol) |
|---|---|---|
| C#CC[C@@H]1[C@H]2CC=NN12 | -23 ± 3 | 100 ± 3 |
| C#CC[C@@H]1N=N[C@H]2C[C@@H]12 | -36 ± 3 | 102 ± 3 |
| C#CC/C=C/CC1N=N1 | +29 ± 3 | 186 ± 9 |
| C#CC/C=C1/CC=NN1 | -80 ± 3 | 222 ± 3 |

# C=C1C=C(S)N1.N[C@@]12CO[C@@H]1C2

| product | reaction energy (kJ/mol) | barrier (kJ/mol) |
|---|---|---|
| CC1=C[C@@](S)([C@@]23C[C@]2(N)CO3)N1 | -129 ± 4 | 262 ± 4 |
| N[C@@]12CO[C@@H]1[C@H]2CC1=C[C@@H](S)N1 | -100 ± 4 | 317 ± 4 |

# C/C=C\CP(=O)(OC)OC

| product | reaction energy (kJ/mol) | barrier (kJ/mol) |
|---|---|---|
| C=CC1CP1(O)(OC)OC | +243 ± 3 | 262 ± 3 |
| C/C=C\C=P(O)(OC)OC | +158 ± 3 | 262 ± 3 |
| C=CC=C.CO[PH](=O)OC | +138 ± 3 | 307 ± 3 |
| C/C=C\C[PH](=O)OC.C=O | +190 ± 3 | 400 ± 3 |
| CO[PH]1(OC)C=CC(C)O1 | +183 ± 3 | 430 ± 3 |
| CO[PH]1(OC)CC=CCO1 | +204 ± 3 | 469 ± 3 |
| COP1(OC)=CCC(C)O1 | +151 ± 3 | 473 ± 3 |

# CC#CC1=NC1.NC1(F)OC1=O

| product | reaction energy (kJ/mol) | barrier (kJ/mol) |
|---|---|---|
| CC1=C=C2CN2[C@@]2(O1)O[C@@]2(N)F | +48 ± 4 | 140 ± 4 |

# C[C@@H]1[C@H](C=O)[C@]1(C)P

| product | reaction energy (kJ/mol) | barrier (kJ/mol) |
|---|---|---|
| CC(=P)C(C)/C=C/O | +11 ± 2 | 194 ± 2 |
| C[C@H](C=C=O)[C@@H](C)P | -15 ± 2 | 229 ± 3 |
| C=CC(C)(P)/C=C/O | +24 ± 2 | 251 ± 2 |
| C=C(P)C(C)/C=C/O | +20 ± 2 | 267 ± 2 |
| C[C@@H]1[C@@H]2COP[C@]12C | -74 ± 2 | 284 ± 9 |
| C[C@@H]1/C(=C/O)[C@]1(C)P | +74 ± 2 | 295 ± 2 |

# CC(=O)NC/C=C/CO[N+](=O)[O-]

| product | reaction energy (kJ/mol) | barrier (kJ/mol) |
|---|---|---|
| C=CC(CNC(C)=O)O[N+](=O)[O-] | +1 ± 4 | 129 ± 4 |